Easiest reactions found, calculated (electronic energies, gas phase; products apart; closed-shell steps only; from a machine-learned potential)

**OCC1NOCCS1**

| product | barrier (kcal/mol) | reaction energy (kcal/mol) | kind |
|---|---|---|---|
| OC/C=N/OCCS | 54.3 ± 0.6 | +8.2 ± 0.6 |  |
| [O-][NH+]1CCSC1CO | 57.1 ± 2.1 | +9.8 ± 0.6 | [1,2] shift of a group |
| N=C(CO)SCCO | 60.3 ± 2.1 | -31.9 ± 0.6 |  |
| C=CSC(CO)NO | 78.8 ± 0.6 | +13.0 ± 0.6 |  |
| C=CONC(S)CO | 80.4 ± 2.1 | +15.8 ± 0.6 |  |
| OCNC1OCCS1 | 80.7 ± 0.6 | -35.1 ± 0.6 |  |

**NC(=S)/C=C(/F)NCF**

| product | barrier (kcal/mol) | reaction energy (kcal/mol) | kind |
|---|---|---|---|
| N/C(S)=C/C(F)=N/CF | 13.8 ± 0.6 | +13.2 ± 0.6 | [1,5] hydrogen shift |
| C=N/C(F)=C\C(N)=S.F | 63.4 ± 0.7 | +19.2 ± 0.6 | loss of hydrogen fluoride |
| F.NC(=S)C=C=NCF | 70.6 ± 0.6 | +28.1 ± 0.6 | loss of hydrogen fluoride |